Easiest calculated reactions found for CC(C)c1ccco1, by partner (electronic energies, gas phase; relative to the pair in contact; products in contact; closed-shell steps only; machine-learned potential)

barrier and reaction energy in kJ/mol
azide ion → CC(C)[C@@]12N=N[N-][C@@H]1C=CO2   150 ± 3   35 ± 3
methoxide → CC(C)c1cc[c-]o1.CO   13 ± 2   5 ± 2
ammonium → CC(C)C1=[O+]CC=C1.N   63 ± 3   34 ± 3
bromide → CC(C)/C([O-])=C/C=C/Br   210 ± 3   131 ± 3
chloride → CC(C)/C(Cl)=C\C=C/[O-]   243 ± 3   121 ± 3